Isomers, calculated energies in eV (gas phase, no zero-point energy; best shapes found; from a machine-learned potential)

| isomer | energy |
|---|---|
| C/N=C\C(=O)Br | 0.00 |
| C=N/C=C(\O)Br | 0.39 ± 0.02 |
| C[NH+]=C=C([O-])Br | 0.98 ± 0.02 |

| isomer | energy |
|---|---|
| CC(=N)C(=N)F | 0.00 |
| C=C(N)C(=N)F | 0.18 ± 0.02 |
| CC1=NC1(N)F | 1.08 ± 0.02 |

| isomer | energy |
|---|---|
| CC(=O)C(C)BO | 0.00 |
| C=C(O)C(C)BO | 0.55 ± 0.02 |
| C/C=C(/O)CBO | 0.63 ± 0.02 |
| C[C@@H]1B(O)C[C@@H]1O | 0.75 ± 0.02 |
| C[C@@H]1B(O)[C@@]1(C)O | 1.71 ± 0.02 |

| isomer | energy |
|---|---|
| C/C(N)=C(/N)C(O)OC=O | 0.00 |
| C[C@@]1(N)OCO[C@H](O)C1=N | 0.49 ± 0.03 |
| CC(=N)C(=N)C(O)OCO | 0.82 ± 0.03 |
| CC(N)(OCO)C(=N)C=O | 0.82 ± 0.03 |
| C=C(N)C(=N)C(O)OCO | 0.99 ± 0.03 |
| C[C@]12N[C@@]1(N)[C@@H](O)OCO2 | 1.16 ± 0.03 |

| isomer | energy |
|---|---|
| C/C=C(/C)CC=O | 0.00 |
| C[C@@H]1C[C@@]1(C)C=O | 0.12 ± 0.01 |
| C[C@@H]1C[C@]12C[C@H]2O | 1.44 ± 0.01 |

| isomer | energy |
|---|---|
| CC1=NC=CCC=C1Br | 0.00 |
| CC1=C=C(Br)CCC=N1 | 1.35 ± 0.03 |
| CC1C2=C(Br)CC=CN21 | 1.44 ± 0.03 |
| CC1=NC(Br)CCC#C1 | 1.59 ± 0.03 |
| C=CN1C(C)=C1C(=C)Br | 3.05 ± 0.03 |

| isomer | energy |
|---|---|
| CC1CCC(=O)CO1 | 0.00 |
| C[C@@H]1C[C@H]1C(=O)CO | 0.53 ± 0.01 |
| C=C(C)/C=C(\O)CO | 0.76 ± 0.01 |
| C[C@@H]1C[C@H]1[C@]1(O)CO1 | 1.53 ± 0.01 |

| isomer | energy |
|---|---|
| CCCC#N | 0.00 |
| C/C=C/C=N | 0.76 ± 0.02 |
| [C-]#[N+]CCC | 0.98 ± 0.02 |
| CCC1C=N1 | 1.95 ± 0.02 |

| isomer | energy |
|---|---|
| C[C@@H](C(=O)S)[C@H](CN)CO | 0.00 |
| C/C(=C(/O)S)C(CN)CO | 0.78 ± 0.03 |
| C/C(=C/CN)C(O)(S)CO | 0.94 ± 0.03 |
| C[C@@]1([C@@H](O)S)OC[C@@H]1CN | 1.31 ± 0.03 |

| isomer | energy |
|---|---|
| N=CC=O | 0.00 |
| [C-]#[N+]CO | 0.51 ± 0.01 |
| OC1C=N1 | 1.24 ± 0.01 |
| N=C[C]O | 2.21 ± 0.01 |